Computed activation energies (gas phase, no zero-point energy; relative to the pair in contact)

**ClCCCl.[N-]=[N+]=[N-]**
→ [Cl-].[N-]=[N+]=NCCCl: activation energy 78 ± 2 kJ/mol  (substitution at carbon)
→ C=CCl.[Cl-].[N-]=[N+]=N: activation energy 151 ± 2 kJ/mol  (loss of chloride)

* * *

**C=CCCCl.C[O-]**
→ C=CC=C.CO.[Cl-]: activation energy 3 ± 2 kJ/mol  (loss of chloride)
→ C=CCCOC.[Cl-]: activation energy 22 ± 2 kJ/mol  (substitution at carbon)

* * *

**O=[N+]([O-])c1ccc(CCl)cc1.[BH4-]**
→ B.Cc1ccc([N+](=O)[O-])cc1.[Cl-]: activation energy 70 ± 4 kJ/mol  (loss of chloride)
→ C=C1C=CC([N+](=O)[O-])=CC1.[BH3-]Cl: activation energy 131 ± 4 kJ/mol

* * *

**ClCc1cccs1.O=[N+]=O**
→ C=C1C=CC=[S+]1.O=[N+]([O-])Cl: activation energy 4 ± 3 kJ/mol  (halogen transfer)

* * *

**C[Si](C)(C)CCl.[OH-]**
→ C[Si](C)(C)[CH-]Cl.O: activation energy 22 ± 2 kJ/mol  (hydrogen transfer between molecules)
→ O.[CH2-][Si](C)(C)CCl: activation energy 36 ± 2 kJ/mol  (hydrogen transfer between molecules)

* * *

**NCCl.[Br-]**
→ NCBr.[Cl-]: activation energy 57 ± 1 kJ/mol  (substitution at carbon)

* * *

**ClCc1ccc(Cl)cc1.[CH2-]C#N**
→ N#CCC1(CCl)C=C[C-](Cl)C=C1: activation energy 54 ± 4 kJ/mol  (addition)
→ C=C1C=CC(Cl)=CC1CC#N.[Cl-]: activation energy 60 ± 4 kJ/mol
→ C=C1C=CC(Cl)(CC#N)C=C1.[Cl-]: activation energy 65 ± 4 kJ/mol
→ CC#N.ClCc1c[c-]c(Cl)cc1: activation energy 78 ± 4 kJ/mol  (hydrogen transfer between molecules)
→ CC#N.ClCc1[c-]cc(Cl)cc1: activation energy 80 ± 4 kJ/mol  (hydrogen transfer between molecules)

* * *

**CC(=O)NCCl.[Br-]**
→ CC(=O)NCBr.[Cl-]: activation energy 111 ± 2 kJ/mol  (substitution at carbon)
→ C=NC(C)=O.Cl.[Br-]: activation energy 176 ± 2 kJ/mol  (loss of hydrogen chloride)
→ C/C(O)=N/CCl.[Br-]: activation energy 190 ± 2 kJ/mol  (hydrogen shift, carried by another molecule)
→ CC(=N)[O-].ClCBr: activation energy 294 ± 2 kJ/mol  (substitution at carbon)

* * *

**CCCCl.C[O-]**
→ CCCOC.[Cl-]: activation energy 14 ± 2 kJ/mol  (substitution at carbon)

* * *

**CCCCl.[F-]**
→ CCCF.[Cl-]: activation energy 32 ± 1 kJ/mol  (substitution at carbon)
→ C=CC.F.[Cl-]: activation energy 84 ± 1 kJ/mol  (loss of chloride)
→ C=C.CF.[Cl-]: activation energy 355 ± 1 kJ/mol  (loss of chloride)

* * *

**[BH4-].[SiH3]CCl**
→ B.C[SiH3].[Cl-]: activation energy 56 ± 1 kJ/mol  (loss of chloride)
→ [BH3-][SiH2]CCl.[H][H]: activation energy 191 ± 1 kJ/mol

* * *

**COCCl.[N-]=[N+]=[N-]**
→ COCN=[N+]=[N-].[Cl-]: activation energy 50 ± 2 kJ/mol  (substitution at carbon)
→ C=O.CN=[N+]=[N-].[Cl-]: activation energy 115 ± 2 kJ/mol  (loss of chloride)